Computed reactant, transition state and product (gas phase, no zero-point energy; ±2 kJ/mol)

CC1=C(CP)SC[SiH2]1 → C=C1SC[SiH2]C1(C)P ([1,3] shift of a group)

Start (Å)
C -0.167 -0.735 -1.818
C -0.541 -0.094 -0.511
C 0.121 -0.302 0.645
C 1.334 -1.167 0.827
P 2.868 -0.164 0.480
S -0.375 0.489 2.144
C -1.647 1.599 1.482
Si -1.997 1.020 -0.275
H -0.998 -1.325 -2.212
H 0.068 0.022 -2.567
H 0.697 -1.392 -1.732
H 1.283 -2.046 0.190
H 1.402 -1.505 1.861
H 2.778 -0.208 -0.931
H 3.787 -1.238 0.536
H -1.267 2.619 1.501
H -2.521 1.539 2.127
H -3.287 0.299 -0.372
H -2.051 2.149 -1.230

Saddle point (Å), 220 kJ/mol above the start
C -0.214 -1.024 -1.730
C -0.444 -0.302 -0.434
C -0.042 -0.818 0.805
C 0.951 -1.766 0.975
P 2.139 0.640 0.156
S -0.614 -0.013 2.281
C -1.277 1.518 1.567
Si -1.581 1.152 -0.247
H -1.104 -1.607 -1.980
H -0.046 -0.322 -2.547
H 0.629 -1.711 -1.695
H 1.300 -2.359 0.145
H 1.302 -2.026 1.962
H 2.162 -0.251 -0.934
H 3.302 1.312 -0.353
H -0.550 2.317 1.696
H -2.188 1.768 2.105
H -2.992 0.771 -0.492
H -1.246 2.276 -1.141

Product (Å), 16 kJ/mol from the start
C 0.110 -0.815 -1.668
C 0.193 -0.024 -0.366
C 0.048 -0.885 0.866
C 0.195 -2.215 0.891
P 1.793 0.933 -0.188
S -0.328 -0.028 2.375
C -0.983 1.534 1.716
Si -1.184 1.241 -0.122
H -0.809 -1.403 -1.708
H 0.126 -0.142 -2.526
H 0.957 -1.495 -1.770
H 0.486 -2.761 0.007
H 0.037 -2.775 1.802
H 2.659 -0.164 -0.403
H 1.857 1.374 -1.530
H -0.270 2.334 1.912
H -1.920 1.754 2.221
H -2.493 0.634 -0.437
H -0.988 2.463 -0.929

Changing bonds at start, saddle and product (Å; atoms numbered as listed): C4–P5 1.87, 2.81, 3.69; C2–P5 3.55, 2.81, 1.87


CCC(=C=O)C(C)S → CC[C@@H](C#[O+])[C@H](C)[S-] ([1,3] hydrogen shift)

Start (Å)
C 1.222 -0.091 -2.330
C 0.448 -0.804 -1.232
C -0.038 0.112 -0.135
C 0.185 1.407 -0.200
O 0.375 2.556 -0.260
C -0.781 -0.446 1.049
C -1.447 0.619 1.906
S 0.276 -1.550 2.061
H 1.530 -0.794 -3.101
H 2.117 0.384 -1.930
H 0.613 0.680 -2.804
H 1.071 -1.577 -0.776
H -0.419 -1.314 -1.661
H -1.543 -1.134 0.673
H -2.147 1.205 1.310
H -1.983 0.159 2.733
H -0.701 1.297 2.325
H 1.139 -0.598 2.435

Saddle point (Å), 180 kJ/mol above the start
C 1.620 -0.304 -1.967
C 0.420 -0.777 -1.163
C 0.125 0.117 0.034
C -0.027 1.491 -0.226
O 0.101 2.621 -0.037
C -0.859 -0.456 1.079
C -1.698 0.567 1.820
S 0.464 -1.208 2.085
H 1.813 -0.978 -2.800
H 2.512 -0.271 -1.344
H 1.456 0.692 -2.381
H 0.609 -1.765 -0.739
H -0.469 -0.845 -1.788
H -1.491 -1.208 0.605
H -2.419 1.053 1.159
H -2.244 0.072 2.619
H -1.063 1.325 2.278
H 1.067 -0.014 0.835

Product (Å), 155 kJ/mol from the start
C 1.702 -0.454 -1.900
C 0.456 -0.829 -1.114
C 0.184 0.133 0.036
C -0.283 1.503 -0.532
O -0.554 2.548 -0.112
C -0.843 -0.400 1.079
C -1.573 0.642 1.905
S 0.334 -1.371 1.995
H 1.861 -1.146 -2.724
H 2.583 -0.486 -1.259
H 1.621 0.550 -2.317
H 0.561 -1.824 -0.688
H -0.420 -0.836 -1.766
H -1.549 -1.029 0.534
H -2.280 1.215 1.305
H -2.125 0.138 2.693
H -0.868 1.328 2.373
H 1.110 0.427 0.559

Changing bonds at start, saddle and product (Å; atoms numbered as listed): S8–H18 1.34, 1.83, 2.43; C3–H18 2.91, 1.24, 1.10